[1,5] hydrogen shift: 15 computed examples (gas phase, no zero-point energy; closed-shell steps only)

reaction energy in kcal/mol
C=C(N)O/C(N)=C\C → C=C([NH-])OC(=[NH2+])CC: +28 ± 1
CC(C)=C1OC=C1C(=S)Cl → C=C(C)C1=C(C(=S)Cl)CO1: -3 ± 1
CC1=CC(ON)=CC1 → CC1=CCC(ON)=C1: 0 ± 1
C=C(C#CC)C(C)=S → C=C=C=C(C)C(C)=S: +5 ± 1
CC1=C(N=O)OCCC1 → C=C1CCCO/C1=N/O: -8 ± 1
C/C=C(/C=C(/C)N)OC → CC/C(=C\C(C)=N)OC: -2 ± 1
CC1=CC(ON)=CC1 → CC1C=CC(ON)=C1: +3 ± 1
N=C1CCCC1C(=O)S → [NH2+]=C1CCCC1C(=O)[S-]: +9 ± 1
C/C(=C1\CCC=C=N1)C(C)S → C=C(C1=NC=CCC1)C(C)S: -38 ± 1
C=CC1=NC1C → C/C=C1N=C\1C: +7 ± 1
C=C1C=CC(N)OC1 → CC1=CC=C(N)OC1: -7 ± 1
CSC(=O)C(=O)CCN → CS/C(O)=C(\[O-])CC=[NH2+]: +59 ± 2
CC(=O)C(=C=O)C=N → C=C([O-])C(=C=O)C=[NH2+]: +39 ± 1
CC/C(C)=C1\C\C1=C/S → C=C(CC)C1=C(CS)C1: +5 ± 1
S=C=NCc1ccccc1 → S=C=NC=C1C=CCC=C1: +22 ± 1